Loss of methanol, calculated (gas phase, no zero-point energy; products apart; closed-shell steps only; from a machine-learned potential)

(barrier, reaction energy; kcal/mol)
CCN/C(N)=C(/O)OC>>CCNC(N)=C=O.CO  54.4 ± 0.7  26.0 ± 0.6
COC(C)NC(C)=O>>C/C=N/C(C)=O.CO  54.7 ± 0.6  26.0 ± 0.6
COC1(CO)CN1>>CO.OCC1=NC1  63.7 ± 0.5  25.7 ± 0.5
CCCC(N)(N)C(C)OC>>C=CC(N)(N)CCC.CO  71.1 ± 0.7  19.9 ± 0.7
COCC(C)OC(C)=O>>C=C(C)OC(C)=O.CO  75.5 ± 0.4  16.9 ± 0.4
CCCS/C(C)=C(/CC)OC>>CC=C=C(C)SCCC.CO  80.0 ± 0.8  25.6 ± 0.8